Computed reactions and their energies (gas phase, no zero-point energy; reactants and products apart; machine-learned potential, ±0.8 kcal/mol)

C=[O+][O-].Clc1ccc(CBr)cc1
- ClC1=C[C@@H]2COO[C@]2(CBr)C=C1: energy change -34.2 kcal/mol
- ClC1=CC=C(CBr)[C@@H]2COO[C@H]12: energy change -33.6 kcal/mol
- ClC1=CC=C(CBr)[C@@H]2OOC[C@H]12: energy change -35.7 kcal/mol
- Cl[C@@]12C=CC(CBr)=C[C@@H]1OOC2: energy change -33.1 kcal/mol
- Cl[C@@]12C=CC(CBr)=C[C@@H]1COO2: energy change -35.8 kcal/mol
- OOCc1cc(CBr)ccc1Cl: energy change -52.7 kcal/mol
- OOCc1cc(Cl)ccc1CBr: energy change -54.0 kcal/mol

C#CCBr.C=[O+][O-]
- BrCC1=CCOO1: energy change -79.8 kcal/mol
- BrCC1=COOC1: energy change -80.1 kcal/mol
- BrCC1=CO1.C=O: energy change -44.0 kcal/mol

BrCc1cccs1.O=CO
- O=CO[C@@H]1C=CS[C@H]1CBr: energy change 5.1 kcal/mol